Computed activation energies (gas phase, no zero-point energy; relative to separate molecules; closed-shell steps only)

reactant: C=NC(CC)C(C)(C)C[SiH3]
product: C/N=C/C(C)(C)C[SiH3].C=C
barrier: 2.43 ± 0.03 eV

reactant: C=NC(CC)C(C)(C)C[SiH3]
product: CC[C@@H]1NC[C@H]([SiH3])C1(C)C
barrier: 3.85 ± 0.03 eV

reactant: C=NC(CC)C(C)(C)C[SiH3]
product: C=C(C)C[SiH3].C=NCCC
barrier: 4.36 ± 0.03 eV

---

reactant: COC1=C(C)C1OC
product: C=O.COC1=CC1C
barrier: 1.97 ± 0.01 eV

reactant: COC1=C(C)C1OC
product: C=O.COC1C=C1C
barrier: 2.06 ± 0.02 eV

reactant: COC1=C(C)C1OC
product: COC1(OC)C=C1C
barrier: 2.23 ± 0.01 eV

reactant: COC1=C(C)C1OC
product: C=C1C=C1OC.CO
barrier: 2.72 ± 0.01 eV

---

reactant: C#CP1CCC1.Nc1ccsc1
product: C=C(C1SC=CC1=N)P1CCC1
barrier: 1.24 ± 0.04 eV

reactant: C#CP1CCC1.Nc1ccsc1
product: NC1=CCSC1C#CP1CCC1
barrier: 2.08 ± 0.04 eV

reactant: C#CP1CCC1.Nc1ccsc1
product: N=C1C=CSC1/C=C\P1CCC1
barrier: 2.52 ± 0.04 eV

reactant: C#CP1CCC1.Nc1ccsc1
product: C#CP1CC[C@@H]1[C@@H]1C=C(N)CS1
barrier: 2.82 ± 0.04 eV

---

reactant: C#C/C=C(\C)N(N)CON
product: C=C=CC(=C)N(N)CON
barrier: 2.38 ± 0.03 eV

reactant: C#C/C=C(\C)N(N)CON
product: C#C/C=C(\C)N(N)C[NH2+][O-]
barrier: 2.54 ± 0.09 eV

reactant: C#C/C=C(\C)N(N)CON
product: C#C[CH-]C(=C)[NH+](N)CON
barrier: 3.49 ± 0.03 eV

---

reactant: CC1=C(Br)N(C)C(S)N1
product: CC1=C(Br)[NH+](C)C([S-])N1
barrier: 1.13 ± 0.03 eV

reactant: CC1=C(Br)N(C)C(S)N1
product: CC1=[NH+][C@@H]([S-])N(C)[C@@H]1Br
barrier: 1.34 ± 0.03 eV

reactant: CC1=C(Br)N(C)C(S)N1
product: CC1=C(Br)N(C)C([S-])[NH2+]1
barrier: 1.35 ± 0.03 eV

reactant: CC1=C(Br)N(C)C(S)N1
product: C/N=C(\Br)C(C)NC=S
barrier: 1.37 ± 0.03 eV

reactant: CC1=C(Br)N(C)C(S)N1
product: CC1=C(Br)[NH+](C)C(S)[N-]1
barrier: 2.57 ± 0.03 eV

---

reactant: C=C1COC(F)=C1CF
product: O=C(F)C(CF)=C1CC1
barrier: 1.80 ± 0.03 eV

reactant: C=C1COC(F)=C1CF
product: C=C1[CH-][O+]=C(F)C1CF
barrier: 3.47 ± 0.03 eV